Computed reactions and their energies (electronic energies, gas phase; products apart; closed-shell steps only; ±0.6 kcal/mol)

Reactions of CCN1C(=O)CC(=O)NC1=O
1. CCN1C(=O)CC(O)=NC1=O; reaction energy 14 kcal/mol
2. CCN1C(=O)CC(=O)N=C1O; reaction energy 19 kcal/mol
3. CCn1c(=O)cc(O)[nH]c1=O; reaction energy 9 kcal/mol
4. CCNC(=O)NC(=O)C=C=O; reaction energy 37 kcal/mol
5. CCN(C(=N)O)C(=O)C=C=O; reaction energy 49 kcal/mol
6. CC/N=C(\O)NC(=O)C=C=O; reaction energy 56 kcal/mol
7. C=C(O)N(CC)C(=O)N=C=O; reaction energy 39 kcal/mol
8. CCN(C(C)=O)C(=O)N=C=O; reaction energy 21 kcal/mol

Reactions of CN/C(S)=C\[C@@H]1N[C@H](F)N1C
1. C/N=C(S)/C=C\N(C)C(N)F; reaction energy -13 kcal/mol
2. C/N=C/N=C/C=C(/S)NC.F; reaction energy -7 kcal/mol
3. C=N[C@@H](F)N/C=C\[C@@H](S)NC; reaction energy -2 kcal/mol
4. C/N=C(S)/C=C\N.C/N=C\F; reaction energy -5 kcal/mol

Reactions of CCS[C@@H]1/C(=C/Cl)N[C@H]1C
1. CCS[C@@H]1C(=N)[C@@H](Cl)[C@@H]1C; reaction energy -9 kcal/mol
2. C=CC(SCC)C(=N)CCl; reaction energy -5 kcal/mol

Reactions of C/N=C1\CNCC(=C(C)C)O1
1. C=C(C)[C@@]12CNC[C@]1(NC)O2; reaction energy 9 kcal/mol
2. C=NC/C(=N\C)OC=C(C)C; reaction energy 13 kcal/mol

Reactions of CC1CC=N/C1=N\O
1. CC1CC=[NH+]/C1=N\[O-]; reaction energy 32 kcal/mol
2. CC1CC=N/C1=[NH+]\[O-]; reaction energy 15 kcal/mol
3. CC1=C(NO)N=CC1; reaction energy 12 kcal/mol
4. CC1C=CN=C1NO; reaction energy 8 kcal/mol

Reactions of COCC(O)COOC
1. C=O.CO.COCC=O; reaction energy -24 kcal/mol
2. COC/C=C\OOC.O; reaction energy 14 kcal/mol

Reactions of C/C(=C\N)N=C=C=NC(C)C
1. C=C=CN.CC(C)/N=C\C#N; reaction energy 3 kcal/mol

Reactions of CC(C)(P)[C@@H]1C[C@@H]1CN
1. CC(C)(P)CC/C=C\N; reaction energy -13 kcal/mol

Reactions of [N-]=[N+]=NCC(O)CCc1ccccc1
1. C=NC(O)CCc1ccccc1.N#N; reaction energy -46 kcal/mol

Reactions of C=C(C#CS)CO
1. C=C(C=C=S)CO; reaction energy -14 kcal/mol
2. C=C=C=CS.C=O; reaction energy 28 kcal/mol
3. CC(C#CS)C=O; reaction energy -9 kcal/mol
4. CC1(C#CS)CO1; reaction energy 11 kcal/mol
5. C=C1COC=C1S; reaction energy -28 kcal/mol
6. C=C1CO/C1=C/S; reaction energy -5 kcal/mol
7. C=CC#CS.C=O; reaction energy 20 kcal/mol

Reactions of CC(O)CC(=O)N=[N+]=[N-]
1. CC(O)CN=C=O.N#N; reaction energy -51 kcal/mol
2. CC(O)C=C=O.[N-]=[N+]=N; reaction energy 37 kcal/mol
3. C/N=N\N=C(/O)CC=O; reaction energy 22 kcal/mol

Reactions of N#CC1(F)CCCCO1
1. F.N#CC1=CCCCO1; reaction energy 12 kcal/mol
2. N=C=C(F)CCCC=O; reaction energy 38 kcal/mol
3. C=CCCC(O)(F)C#N; reaction energy 12 kcal/mol
4. C=CCCOC(F)=C=N; reaction energy 61 kcal/mol
5. N#C/C(F)=C\CCCO; reaction energy 19 kcal/mol
6. N#C/C(F)=C/CCCO; reaction energy 20 kcal/mol
7. N#CCCCCC(=O)F; reaction energy -16 kcal/mol
8. N=C1[C@@H]2CCC[C@@]1(F)O2; reaction energy 20 kcal/mol